Computed reactions and their energies (gas phase, no zero-point energy; reactants and products apart; closed-shell steps only; ±0.7 kcal/mol)

reactant: BrC[N:1]=[C:2]1CC1.FC(C(Cl)=[S:4])=[CH2:3]
product: FC1=C(Cl)[S:4][N:1](CBr)[C:2]2(CC2)[CH2:3]1
bonds: formed N1–S4, C2–C3
reaction energy: -39 kcal/mol

reactant: Br[CH2:1]N=[C:2]1CC1.F[C:4](C(=S)Cl)=[CH2:3]
product: F[C:4](C(=S)Cl)([C:2]1(/N=[CH:1]/Br)CC1)[CH3:3]
bonds: broken C1–H5; formed C2–C4, H5–C3
reaction energy: -36 kcal/mol

reactant: BrCN=C1C[CH2:1]1.FC(C(Cl)=[S:3])=[CH2:2]
product: F/C(=C(\Cl)[SH:3])[CH2:2][CH:1]1C/C1=N\CBr
bonds: broken C1–H4; formed C1–C2, H4–S3
reaction energy: -19 kcal/mol

reactant: BrC[N:1]=C1C[CH2:2]1.C=C(F)[C:3](Cl)=[S:4]
product: C=C(F)[CH:3](Cl)[S:4][N:1](CBr)C1=[CH:2]C1
bonds: broken C2–H5; formed N1–S4, H5–C3
reaction energy: 7 kcal/mol


reactant: NCCCC(=C=O)[CH:1]([SH:2])[Cl:3]
product: NCCCC(=C=O)[CH:1]=[S:2].[ClH:3]
bonds: broken C1–Cl3, S2–H4; formed Cl3–H4
reaction energy: 5 kcal/mol

reactant: NCCCC(=[C:1]=O)[CH:2](Cl)[SH:3]
product: NCCC/C([C:1](=O)[SH:3])=[CH:2]\Cl
bonds: broken C2–S3; formed C1–S3
reaction energy: -15 kcal/mol

reactant: NCCC[C:1](C(Cl)[SH:3])=[C:2]=O
product: NCCC[C@@H:1]1[C@H](Cl)[S:3][C:2]1=O
bonds: broken S3–H4; formed C1–H4, C2–S3
reaction energy: -20 kcal/mol

reactant: NCCC[C:1](C(Cl)[SH:3])=[C:2]=O
product: NCCC[C@:1]1([CH:2]=O)[C@H](Cl)[S:3]1
bonds: broken S3–H4; formed C1–S3, C2–H4
reaction energy: -5 kcal/mol

reactant: NCCC[C:1](=C=[O:2])[CH:3](Cl)[SH:4]
product: Cl[CH:3]=[S:4].NCCC[C:1]#C[OH:2]
bonds: broken C1–C3, S4–H5; formed O2–H5
reaction energy: 51 kcal/mol


reactant: CS(=O)[CH2:1][Si:2](C)(C)Cl.[FH:3]
product: CS(=O)[CH3:1].C[Si:2](C)(Cl)[F:3]
bonds: broken C1–Si2, F3–H4; formed C1–H4, Si2–F3
reaction energy: -33 kcal/mol

reactant: CS(=O)C[Si:1](C)(Cl)[CH3:2].[FH:3]
product: CS(=O)C[Si:1](C)(Cl)[F:3].[CH4:2]
bonds: broken Si1–C2, F3–H4; formed Si1–F3, C2–H4
reaction energy: -34 kcal/mol


reactant: C1=[CH:2]C[CH:3]=C1.C[Si](C)(Cl)[CH2:1]CF
product: C[Si](C)(Cl)[C@H:1](CF)[C@H:2]1C=C[CH2:3]C1
bonds: broken C1–H4; formed C1–C2, H4–C3
reaction energy: -17 kcal/mol

reactant: C1=[CH:2]C[CH:3]=C1.C[Si](Cl)(CCF)[CH3:1]
product: C[Si@@](Cl)(CCF)[CH2:1][C@@H:2]1C=C[CH2:3]C1
bonds: broken C1–H4; formed C1–C2, H4–C3
reaction energy: -16 kcal/mol

reactant: C1=[CH:2]C[CH:3]=C1.C[Si](Cl)(CCF)[CH3:1]
product: C[Si@@](Cl)(CCF)[CH2:1][C@H:2]1C=C[CH2:3]C1
bonds: broken C1–H4; formed C1–C2, H4–C3
reaction energy: -16 kcal/mol

reactant: C1=C[CH:3]=[CH:2]C1.C[Si](Cl)(CCF)[CH3:1]
product: C[Si](Cl)(CCF)[CH2:1][CH:2]1CC=C[CH2:3]1
bonds: broken C1–H4; formed C1–C2, H4–C3
reaction energy: -16 kcal/mol


reactant: CC[CH:1]1[C:2](=C=O)[P:3]1Cl
product: CC/[C:1]([CH:2]=C=O)=[P:3]\Cl
bonds: broken C1–H4, C2–P3; formed C2–H4
reaction energy: -5 kcal/mol

reactant: CC[CH:1]1P(Cl)[C:2]1=[C:3]=O
product: CC[C:1]1=[CH:2]P1Cl.[O+]#[C-:3]
bonds: broken C1–H4, C2–C3; formed C2–H4
reaction energy: 5 kcal/mol

reactant: C[CH2:1][CH:2]1P(Cl)[C:3]1=C=O
product: C/[CH:1]=[CH:2]/P(Cl)[CH:3]=C=O
bonds: broken C1–H4, C2–C3; formed C3–H4
reaction energy: -8 kcal/mol


reactant: C[NH2:3].C[Si](C)(Cl)C[CH:1]=[CH2:2]
product: C[Si](C)(Cl)C[CH:1]([CH3:2])[NH:3]C
bonds: broken N3–H4; formed C1–N3, C2–H4
reaction energy: -19 kcal/mol

reactant: C[NH2:3].C[Si](C)(Cl)C[CH:1]=[CH2:2]
product: C[Si](C)(Cl)C[CH2:1][CH2:2][NH:3]C
bonds: broken N3–H4; formed C1–H4, C2–N3
reaction energy: -17 kcal/mol

reactant: C=C[CH2:1][Si:2](C)(C)Cl.N[CH3:3]
product: C=C[CH3:1].C[Si:2](C)(Cl)[CH2:3]N
bonds: broken C1–Si2, C3–H4; formed C1–H4, Si2–C3
reaction energy: 2 kcal/mol

reactant: C[Si](C)(Cl)C[CH:1]=[CH2:2].N[CH3:3]
product: C[Si](C)(Cl)C[CH:1]([CH3:2])[CH2:3]N
bonds: broken C3–H4; formed C1–C3, C2–H4
reaction energy: -24 kcal/mol

reactant: C[Si](C)(Cl)C[CH:1]=[CH2:2].N[CH3:3]
product: C[Si](C)(Cl)C[CH2:1][CH2:2][CH2:3]N
bonds: broken C3–H4; formed C1–H4, C2–C3
reaction energy: -24 kcal/mol


reactant: C[Si](C)(Cl)C[CH2:1]C=[CH2:2].[CH2:3]=[PH:4]
product: C[Si](C)(Cl)C/[CH:1]=C/[CH2:2][PH:4][CH3:3]
bonds: broken C1–H5; formed C2–P4, H5–C3
reaction energy: -33 kcal/mol

reactant: C[Si](C)(Cl)C[CH2:1]C=[CH2:2].[CH2:3]=[PH:4]
product: C[Si](C)(Cl)C/[CH:1]=C/[CH2:2][CH2:3][PH2:4]
bonds: broken C1–H5; formed C2–C3, H5–P4
reaction energy: -28 kcal/mol

reactant: C[Si](C)(Cl)C[CH2:1]C=[CH2:2].[CH2:3]=[PH:4]
product: C[Si](C)(Cl)C/[CH:1]=C\[CH2:2][CH2:3][PH2:4]
bonds: broken C1–H5; formed C2–C3, H5–P4
reaction energy: -27 kcal/mol

reactant: C=[PH:3].C[Si](C)(Cl)CC[CH:1]=[CH2:2]
product: C=[P:3][CH2:2][CH2:1]CC[Si](C)(C)Cl
bonds: broken P3–H4; formed C1–H4, C2–P3
reaction energy: -28 kcal/mol

reactant: C=CCC[Si](C)(Cl)[CH3:1].[CH2:2]=[PH:3]
product: C=CCC[Si](C)(Cl)[CH2:1][PH:3][CH3:2]
bonds: broken C1–H4; formed C1–P3, H4–C2
reaction energy: -29 kcal/mol


reactant: C[C@H]1[C@@H:1]2[CH2:2][S:3][C@:4]12F
product: CC([CH:1]=[CH2:2])[C:4](F)=[S:3]
bonds: broken C1–C4, C2–S3
reaction energy: -18 kcal/mol

reactant: C[C@H:1]1[C@@H]2C[S:2][C@@:3]21F
product: C[C:1]1=[C:3](F)C1C[SH:2]
bonds: broken C1–H4, S2–C3; formed S2–H4
reaction energy: 24 kcal/mol

reactant: F[C@]12SC[C@H:3]1[C@@H:2]2[CH3:1]
product: FC1([CH:2]=[CH2:1])SC[CH2:3]1
bonds: broken C1–H4, C2–C3; formed C3–H4
reaction energy: -14 kcal/mol

reactant: C[C@H]1[C@@H:1]2CS[C@:2]12[F:3]
product: CC1[C:1]2=[C:2]1SC2.[FH:3]
bonds: broken C1–H4, C2–F3; formed F3–H4
reaction energy: 61 kcal/mol